Easiest reactions found, calculated (gas phase, no zero-point energy; products apart; closed-shell steps only; machine-learned potential)

{"reactant": "N#Cc1ccc([C@@H]2CC[C@H](C(N)=O)C2=O)cc1", "reactions_ev": [{"product": "N#CC1=C[C@@H]2OC(=N)[C@H]3CC[C@H](C3=O)[C@H]2C=C1", "barrier": 4.1, "reaction_energy": 2.23, "error": 0.05}, {"product": "N#CC1=C[C@@H]2NC(=O)[C@H]3CC[C@H](C3=O)[C@H]2C=C1", "barrier": 4.37, "reaction_energy": 1.45, "error": 0.05}]}

* * *

{"reactant": "O=C1CCCC1S", "reactions_ev": [{"product": "O[C@@]12CCC[C@@H]1S2", "barrier": 1.57, "reaction_energy": 0.33, "error": 0.02}, {"product": "CCCC1SC1=O", "barrier": 2.86, "reaction_energy": 0.77, "error": 0.02}, {"product": "O=CCCCC=S", "barrier": 3.17, "reaction_energy": 0.95, "error": 0.09}, {"product": "OC1=C(S)CCC1", "barrier": 3.29, "reaction_energy": 0.27, "error": 0.02, "type": "[1,3] hydrogen shift"}, {"product": "OC1=CCCC1S", "barrier": 3.33, "reaction_energy": 0.41, "error": 0.02, "type": "[1,3] hydrogen shift"}, {"product": "CCCC(=O)C=S", "barrier": 3.55, "reaction_energy": 0.79, "error": 0.02}, {"product": "O=C[C@@H]1CC[C@H]1S", "barrier": 3.73, "reaction_energy": 1.11, "error": 0.09}, {"product": "O=C=CCCCS", "barrier": 3.73, "reaction_energy": 1.01, "error": 0.02}, {"product": "C=CC(S)C(=C)O", "barrier": 4.06, "reaction_energy": 1.3, "error": 0.09}]}

* * *

{"reactant": "CC(=O)O[C@@H]1CC[C@@H](CCl)C1=O", "reactions_ev": [{"product": "CC(=O)O.O=C1C=CCC1CCl", "barrier": 2.25, "reaction_energy": 0.39, "error": 0.04, "type": "loss of acetic acid"}, {"product": "C[C@]1(O)OC2=C(O1)[C@H](CCl)CC2", "barrier": 2.28, "reaction_energy": 1.04, "error": 0.04}, {"product": "C=C1CCC(OC(C)=O)C1=O.Cl", "barrier": 2.63, "reaction_energy": 0.77, "error": 0.04, "type": "loss of hydrogen chloride"}, {"product": "CC(=O)OC1CCC(CCl)=C1O", "barrier": 3.24, "reaction_energy": 0.16, "error": 0.04, "type": "[1,3] hydrogen shift"}, {"product": "CC(=O)OC(C=O)CC/C=C/Cl", "barrier": 3.63, "reaction_energy": 1.04, "error": 0.04}, {"product": "CC(=O)OC(C=O)C/C=C/CCl", "barrier": 3.96, "reaction_energy": 1.02, "error": 0.04}, {"product": "CC(=O)O/C=C/CC(C=O)CCl", "barrier": 4.07, "reaction_energy": 1.05, "error": 0.04}]}

* * *

{"reactant": "CC#C[C@@H]1CC[C@@H](NC(C)=O)C1=O", "reactions_ev": [{"product": "C=CC(C#CC)/C(O)=C/NC(C)=O", "barrier": 3.65, "reaction_energy": 1.08, "error": 0.1}]}